COC/C=C/O with 9 partners: lowest calculated barriers found (gas phase, electronic energies; reactants and products apart; from a machine-learned potential)

barrier and reaction energy in kJ/mol
hydroxylamine → COCCC=O.[NH3+][O-]   78 ± 2   67 ± 2
hydrogen bromide → COCCC(O)Br   92 ± 2   -94 ± 2
trimethylphosphine → COC/C=C/O[PH](C)(C)C   96 ± 3   26 ± 3
hydrogen cyanide → COCC(C=N)C=O   103 ± 2   -63 ± 2
formic acid → COCC(C=O)C(O)O   106 ± 2   -44 ± 2
pyrrole → COC[C@@H](C=O)[C@H]1C=CNC1   143 ± 3   -25 ± 3
furan → COC[C@@H](C=O)[C@@H]1CC=CO1   148 ± 2   -64 ± 2
boron trifluoride → C[OH+]C/C(=C/O)[B-](F)(F)F   174 ± 3   62 ± 3
methylamine → CNC(O)CCOC   209 ± 2   -92 ± 2